Computed reactions and their energies (electronic energies, gas phase; products apart; closed-shell steps only; from a machine-learned potential, ±2 kJ/mol)

C/C=C(\C)NCOC

| product | reaction energy (kJ/mol) | kind |
|---|---|---|
| CC/C(C)=N/COC | -10 | [1,3] hydrogen shift |
| C/C=C(\C)NC.C=O | +55 | loss of formaldehyde |
| [CH2-]/C(=C\C)[NH2+]COC | +255 | [1,3] hydrogen shift |


C=C1[C@H](C)[C@H](C)CC[C@H]1N

| product | reaction energy (kJ/mol) | kind |
|---|---|---|
| C[C@@H]1[C@H](C)CCC(=N)[C@H]1C | -32 |  |
| C=C(C=N)[C@H](C)[C@H](C)CC | +61 |  |